Calculated barriers for different R in [R]NC(=O)NC(=O)O ([1,3] hydrogen shift) (gas phase, no zero-point energy; lowest routes found; ±0.6 kcal/mol)

R = ethyl: CCNC(=O)NC(=O)O → CCN/C(O)=N\C(=O)O

R,barrier / kcal/mol,reaction energy / kcal/mol
H,42.6,13.0
cyanomethyl,40.6,11.7
ethyl,42.0,13.6
isopropenyl,42.5,14.8
methylthio,43.0,14.0